[1,3] hydrogen shift, calculated (electronic energies, gas phase; closed-shell steps only; ±0.6 kcal/mol)

(barrier; kcal/mol)
- CO[SiH](N)O/C=C(\N)O → CO[SiH](N)O/C=C(\[NH3+])[O-]: 37.9
- CC(=O)C(Cl)C(O)O → C/C(O)=C(\Cl)C(O)O: 69.0
- CCCC(=O)C(Cl)CC → CC/C=C(/O)C(Cl)CC: 70.6
- O=C[C@@]12C[C@@H](C1)OCC2=O → O=C[C@@]12C[C@@H](C1)OC=C2O: 72.8
- C[C@H]1C(=O)NN2[C@@H]1[C@@H]2O → CC1=C(O)NN2[C@@H](O)[C@H]12: 79.8
- NC(=O)[C@H]1CC[C@@H]1C(=O)Br → NC(=O)C1CC/C1=C(/O)Br: 81.5